[R]CN with N,N-dimethylvinylamine (addition): calculated barriers against R (gas phase, no zero-point energy; relative to separate molecules; closed-shell steps only; lowest routes found; ±3 kJ/mol)

R = 2-oxopropyl: C=CN(C)C.CC(=O)CCN → CC(=O)CCNCCN(C)C

barrier, kJ/mol
C=CN(C)C.CN → CNCCN(C)C: 232
C=CN(C)C.CC(=O)CCN → CC(=O)CCNCCN(C)C: 237
C=CN(C)C.NCC(F)F → CN(C)CCNCC(F)F: 251
C=CN(C)C.NCCCl → CN(C)CCNCCCl: 260
C=CN(C)C.CP(C)CN → CN(C)CCNCP(C)C: 264
C=CN(C)C.NCO → CN(C)CCNCO: 267